Calculated start, saddle point and product (electronic energies, gas phase; ±0.03 eV)

CNSC(C)(C=S)CN → C/C(=C\S[NH+](C)[S-])CN ([2,3] sigmatropic shift)

Reactant (Å):
C 2.926 0.240 0.727
N 2.192 -1.007 0.554
S 1.043 -1.176 -0.626
C -0.475 -0.205 -0.131
C -0.216 1.285 -0.018
C -0.864 -0.882 1.134
S -0.392 -0.459 2.629
C -1.468 -0.530 -1.246
N -2.791 -0.014 -0.903
H 2.411 0.959 1.367
H 3.897 0.014 1.165
H 3.085 0.686 -0.252
H 1.937 -1.452 1.427
H -1.146 1.809 0.204
H 0.469 1.504 0.795
H 0.201 1.663 -0.952
H -1.443 -1.792 0.993
H -1.067 -0.148 -2.192
H -1.548 -1.615 -1.342
H -2.816 0.993 -0.991
H -3.484 -0.376 -1.544

Transition state (Å), 1.34 eV above it:
C 3.240 -0.351 0.490
N 2.352 -1.518 0.602
S 1.797 -2.183 -0.823
C -1.000 0.209 0.115
C -0.910 1.618 0.600
C -0.380 -0.835 0.706
S 0.765 -0.730 1.980
C -1.836 -0.026 -1.108
N -3.189 0.517 -0.954
H 2.701 0.414 -0.059
H 3.491 0.009 1.484
H 4.136 -0.634 -0.061
H 2.670 -2.203 1.274
H -1.844 1.897 1.091
H -0.104 1.735 1.321
H -0.760 2.304 -0.235
H -0.565 -1.834 0.326
H -1.290 0.415 -1.954
H -1.913 -1.094 -1.296
H -3.162 1.528 -0.943
H -3.747 0.259 -1.758

Product (Å), at 1.21 eV:
C 3.240 -0.268 0.652
N 2.345 -1.439 0.797
S 2.148 -2.330 -0.735
C -0.983 0.159 -0.052
C -0.742 1.552 0.430
C -0.332 -0.937 0.369
S 0.814 -0.913 1.676
C -2.034 0.009 -1.117
N -3.307 0.594 -0.684
H 2.771 0.405 -0.060
H 3.367 0.220 1.618
H 4.187 -0.620 0.254
H 2.755 -2.097 1.452
H -1.598 1.906 1.006
H 0.142 1.615 1.058
H -0.623 2.220 -0.426
H -0.554 -1.912 -0.037
H -1.641 0.465 -2.036
H -2.196 -1.047 -1.321
H -3.266 1.603 -0.725
H -4.042 0.314 -1.319

Bond lengths, start to saddle to product (Å; atoms in order): S3–C4 1.87, 3.80, 4.06; N2–S7 3.36, 2.24, 1.84